Isomers, calculated energies in kcal/mol (gas phase, no zero-point energy; best shapes found; ±0.6 kcal/mol)

isomer,energy
C/N=C/C(F)=N\C,0.0
C=NC/C(F)=N/C,0.3
C=N/C(CF)=N\C,4.6
C=NC1(F)CN1C,17.7
C=N[C-](F)[N+](=C)C,37.5

---

isomer,energy
CC1(O)CO/C(=N/O)C1,0.0
CO/C(CC(C)=O)=N/O,4.5
C[C@@]1(O)CO[C@@H](N=O)C1,21.3
C=C(NO)OCC(C)=O,21.3

---

isomer,energy
O=C=C1CCNC1=O,0.0
N=CCC(=C=O)C=O,21.8
O=C=C1CC=NC1O,25.3
O=C=C1CCN1C=O,42.1
O=C=C1CCN2OC12,68.3

---

isomer,energy
C=C/N=C(/F)C#CCCl,0.0
FC1=C=C(CCl)CC=N1,11.0
FC1(C#CCCl)CC=N1,11.9
C=C=NC(F)=C=CCCl,14.7
C=C=C=C(F)/N=C\CCl,15.0
FC1=C=C(CCl)C2CN12,40.1